Calculated reactions (gas phase, electronic energies; relative to separate molecules; machine-learned potential, ±0.7 kcal/mol)

Start: C1=CCC=C1.N#C/C=C/Br

| product | barrier (kcal/mol) | kind |
|---|---|---|
| N#C[C@@H]1[C@@H](Br)[C@@H]2C=C[C@H]1C2 | 14.4 | [4+2] cycloaddition |
| Br/C=C/C1=N[C@@H]2C=C[C@H]1C2 | 25.4 | [4+2] cycloaddition |
| N#CC(CBr)C1C=CC=C1 | 30.4 | addition |
| N#CCC(Br)C1C=CC=C1 | 30.9 | addition |
| Br[C@@H]1C=C=N[C@H]2CC=C[C@@H]12 | 37.6 | [4+2] cycloaddition |
| Br[C@@H]1C=C=N[C@@H]2CC=C[C@H]12 | 37.7 | [4+2] cycloaddition |
| BrC=C=C=NC1CC=CC1 | 51.6 | addition |